Easiest reactions found, calculated (gas phase, no zero-point energy; products apart, ions in contact; closed-shell steps only; from a machine-learned potential)

{
 "reactant": "FC1=C=NCNCC1",
 "reactions_ev": [
  {
   "product": "N#CC1(F)CCNC1",
   "barrier": 1.22,
   "reaction_energy": -2.15,
   "error": 0.03,
   "type": "[1,3] shift of a group"
  },
  {
   "product": "C=N.N#CC1(F)CC1",
   "barrier": 2.48,
   "reaction_energy": -0.24,
   "error": 0.09
  },
  {
   "product": "FC1=CC[NH2+]CN=[C-]1",
   "barrier": 2.83,
   "reaction_energy": 1.9,
   "error": 0.02,
   "type": "hydrogen shift"
  },
  {
   "product": "C=NC/N=C/C(=C)F",
   "barrier": 3.16,
   "reaction_energy": -0.7,
   "error": 0.03
  }
 ]
}

{
 "reactant": "CC[N+](C)(C)CC(C)(C)C",
 "reactions_ev": [
  {
   "product": "C=[N+](C)CC(C)(C)C.CC",
   "barrier": 3.59,
   "reaction_energy": 0.61,
   "error": 0.03,
   "type": "loss of ethane"
  },
  {
   "product": "CC.C[N+](C)=CC(C)(C)C",
   "barrier": 3.64,
   "reaction_energy": 0.46,
   "error": 0.03,
   "type": "loss of ethane"
  }
 ]
}